Calculated relative energies of isomers, kcal/mol (electronic energies, gas phase; best shapes found; from a machine-learned potential)

CCC(=O)CC(N)OC  0.0
CC/C(O)=C/C(N)OC  7.0 ± 0.6
CC[C@H](O)[C@@H]1N[C@@H]1OC  27.8 ± 0.6

---

FC(=S)C1=NCCS1  0.0
F/C(S)=C1/N=CCS1  5.0 ± 0.6
C=CNC(=S)C(F)=S  6.3 ± 0.6
C/C=N\C(=S)C(F)=S  15.1 ± 0.6
FC1=C2SCCN2S1  35.6 ± 0.6
FC(S)=C=NCC=S  47.1 ± 0.6

---

O=CCC(F)/C=C/F  0.0
C=COC(F)/C=C/F  12.5 ± 0.6
C/C=[O+]\[C-](F)/C=C/F  58.3 ± 2.1

---

C=C/C=C/C=C1/SC=CC1CC=O  0.0
C=C/C=C/C(OC=C)c1cccs1  5.2 ± 0.9
C=CO[C@H]1C=C=CC[C@@H]2C=CS[C@H]21  35.0 ± 0.9